Loss of ammonia, calculated barrier and reaction energy (gas phase, no zero-point energy; products apart; closed-shell steps only; machine-learned potential, ±3 kJ/mol)

barrier, reaction energy in kJ/mol
- C/C(=N\C(N)N)C(C)(C)P → C=C(/N=C\N)C(C)(C)P.N: 194, 43
- CNC[C@H](N)[C@H](C)C(N)=O → C[C@@H]1C(=O)N(C)C[C@@H]1N.N: 210, -4
- CC(N)C(=O)NC[SiH3] → C=CC(=O)NC[SiH3].N: 289, 79
- C[C@H]([C@H](C)CP)[C@H](N)CF → C/C(=C/CF)C(C)CP.N: 301, 54
- CC(CS)N(C)N → C/N=C(\C)CS.N: 317, -56
- CCNCC(N)O → CCN/C=C/O.N: 377, 89